Isomers by computed energy, kcal/mol (gas phase, electronic energies; best shapes found; from a machine-learned potential)

NC(=O)C(Br)NO < N=C(Br)C(O)NO < N[C@]1(Br)ON[C@@H]1O < N[C@]1(Br)O[C@@H]1NO
0.0, 20.1 ± 0.5, 26.7 ± 0.5, 35.2 ± 0.5

C=C(CC(C)=O)C(=O)Cl < C=C(CCC=O)C(=O)Cl < C=C(/C=C/CO)C(=O)Cl < C=C(/C=C\CO)C(=O)Cl < C=COCC(=C)C(=O)Cl < C=C(CC1CO1)C(=O)Cl < ClC1=C(CC2CO2)CO1
0.0, 5.7 ± 0.6, 17.8 ± 0.6, 19.1 ± 0.6, 25.4 ± 0.6, 28.5 ± 0.6, 63.4 ± 0.6

C/C=C\C1=C(C)N=CCC1 < C=C1N=CCC/C1=C/CC < C=C/C=C1/CCC=NC1C < C=C[C@H]1[C@@H]2CCC=N[C@]12C < C=C1N2CCCC12/C=C\C
0.0, 1.8 ± 0.7, 3.0 ± 0.7, 11.2 ± 0.7, 30.5 ± 0.7

NCCC=O < C=NOCC < C=CONC
0.0, 39.0 ± 0.4, 50.3 ± 0.3

C=C1C/C1=C(/CF)OC < CO/C(=C/F)C1=C(C)C1 < C=[O+][C-](CF)C1=C(C)C1
0.0, 4.5 ± 0.6, 38.7 ± 0.6

C=CC/C(N)=C/C(=O)SC < C=C1CC1(N)CC(=O)SC < CSC(=O)C[C@]12C[C@@]1(C)N2 < CS[C@]1(O)CC2=C[C@@]2(N)C1 < CS[C@H]1C[C@]2(N)C=C2CO1
0.0, 32.2 ± 0.7, 46.6 ± 0.7, 64.3 ± 0.7, 65.5 ± 0.7

CN(O)/C(N)=N\N[C]C=N < CN(O)/C(N)=N\NC#CN < C[NH+](O)C(=N)[N-]NC#CN
0.0, 0.1 ± 0.7, 18.1 ± 0.7

CC[C@H]1CCO[C@@]1(Br)OC < CC/C(=C/OCBr)CCO < CC/C(CCO)=C(\Br)OC < CC[C@]1([C@H](Br)OC)CCO1
0.0, 19.3 ± 0.7, 20.4 ± 0.7, 23.0 ± 0.7

O=C1C=CC(CCl)S1 < O=C1CC=C(CCl)S1 < Oc1ccc(CCl)s1 < OC1C=C/C(=C/Cl)S1 < OC(=S)/C=C\C=C/Cl < O=C=C/C=C(\S)CCl < OC(=S)C=C=CCCl
0.0, 1.8 ± 0.6, 6.6 ± 0.6, 17.4 ± 0.6, 21.3 ± 0.6, 27.4 ± 0.6, 35.8 ± 0.6

CN(N)C(=O)/C(Br)=C\S < NNC/C(O)=C(\Br)C=S < NNCC(=O)/C(Br)=C\S < NN1CC1(O)/C(Br)=C\S
0.0, 7.9 ± 0.6, 9.7 ± 0.6, 30.5 ± 0.6